Lowest calculated barriers found (gas phase, no zero-point energy; reactants and products apart; closed-shell steps only)

# CC(=S)P1CC1.NC(=C=S)CCl

| product | barrier (eV) | reaction energy (eV) |
|---|---|---|
| C/C(=[S+]/C([S-])=C(\N)CCl)P1CC1 | 0.56 ± 0.04 | -0.44 ± 0.09 |
| C=C(SS/C=C(\N)CCl)P1CC1 | 0.66 ± 0.04 | -1.54 ± 0.04 |
| CC(=S)P1C[C@@H]1[C@@H]1S[C@@]1(N)CCl | 2.01 ± 0.04 | -1.47 ± 0.04 |

---

# CC(Cl)c1cccs1.O=COO

| product | barrier (eV) | reaction energy (eV) |
|---|---|---|
| CC(Cl)C(=O)/C=C\C=S.O=CO | 0.81 ± 0.04 | -1.61 ± 0.04 |
| CC(Cl)C1=CC=CS1=O.O=CO | 0.84 ± 0.04 | -1.08 ± 0.04 |
| C[C@@H](Cl)[C@@]12O[C@@H]1C=CS2.O=CO | 1.00 ± 0.04 | -1.40 ± 0.04 |
| C[C@@H](Cl)C1=C[C@@H]2O[C@@H]2S1.O=CO | 1.08 ± 0.04 | -1.32 ± 0.04 |
| C[C@@H](Cl)[C@@H]1SC=C[C@H]1OOC=O | 2.06 ± 0.04 | 0.08 ± 0.04 |
| C[C@@H](Cl)[C@H]1C=C[C@H](C(=O)OO)S1 | 2.35 ± 0.04 | -0.32 ± 0.04 |

---

# CC1(N)OCCC(=N)C1=O

| product | barrier (eV) | reaction energy (eV) |
|---|---|---|
| CC(=N)OCCC(N)=C=O | 2.51 ± 0.03 | 0.81 ± 0.03 |
| C/C(N)=C(/O)C(=N)CC=O | 2.69 ± 0.03 | 0.35 ± 0.03 |
| C=C(N)OCCC(N)=C=O | 2.77 ± 0.03 | 1.35 ± 0.03 |
| CC(=N)C(=O)C(=N)CCO | 2.82 ± 0.03 | 0.42 ± 0.03 |
| CC1(N)OCC=C(N)C1=O | 3.17 ± 0.03 | -0.17 ± 0.03 |
| C=CC(=N)C(=O)C(C)(N)O | 3.23 ± 0.03 | 0.32 ± 0.03 |

---

# COSO[C@@]1(F)[C@H](C)[C@H]1N

| product | barrier (eV) | reaction energy (eV) |
|---|---|---|
| C=CC(F)(CN)OSOC | 2.44 ± 0.03 | -0.47 ± 0.03 |
| COSO[C@@]1(F)[C-](C)[C@H]1[NH3+] | 2.90 ± 0.03 | 2.67 ± 0.03 |

---

# C=CC(=C)OC.FC(F)CCCl

| product | barrier (eV) | reaction energy (eV) |
|---|---|---|
| CO/C(C)=C/CC(CCl)C(F)F | 2.70 ± 0.04 | -0.99 ± 0.04 |
| C=C(CCC(CCl)C(F)F)OC | 3.84 ± 0.04 | -0.94 ± 0.04 |

---

# C=CC(=C)C.CC(S)Cl

| product | barrier (eV) | reaction energy (eV) |
|---|---|---|
| C=CC(C)(C)SC(C)Cl | 1.76 ± 0.09 | -0.91 ± 0.03 |
| CC(C)=CCSC(C)Cl | 1.86 ± 0.03 | -0.97 ± 0.03 |
| C=C[C@@H](C)CS[C@@H](C)Cl | 2.33 ± 0.03 | -0.82 ± 0.03 |